Computed reactant, transition state and product (gas phase, electronic energies; from a machine-learned potential, ±0.5 kcal/mol)

ClCCC1=CCO1 → C=CC(=O)CCCl (ring opening)

Start (Å)
Cl 2.266 1.191 -1.189
C 0.661 1.821 -0.729
C 0.166 1.177 0.555
C -0.154 -0.255 0.369
C 0.156 -1.471 0.834
C -0.814 -2.022 -0.175
O -1.076 -0.636 -0.600
H 0.768 2.895 -0.613
H -0.011 1.605 -1.554
H 0.906 1.284 1.345
H -0.742 1.703 0.863
H 0.816 -1.877 1.577
H -0.398 -2.591 -1.003
H -1.729 -2.473 0.201

Saddle point (Å), 28 kcal/mol above the start
Cl 2.271 1.411 -1.147
C 0.650 1.961 -0.630
C 0.145 1.125 0.530
C -0.151 -0.280 0.130
C 0.177 -1.497 0.671
C -0.783 -2.278 -0.041
O -0.938 -0.511 -0.892
H 0.750 3.006 -0.354
H -0.005 1.865 -1.490
H 0.858 1.138 1.351
H -0.790 1.569 0.884
H 1.007 -1.822 1.274
H -0.539 -3.220 -0.528
H -1.840 -2.114 0.123

Product (Å), -26 kcal/mol from the start
Cl 1.983 1.644 -1.701
C 0.624 2.100 -0.637
C 0.372 1.030 0.397
C -0.288 -0.207 -0.178
C -0.234 -1.432 0.665
C -0.750 -2.584 0.235
O -0.856 -0.183 -1.249
H 0.895 3.043 -0.173
H -0.243 2.233 -1.276
H 1.295 0.756 0.909
H -0.307 1.421 1.163
H 0.245 -1.356 1.632
H -0.711 -3.479 0.836
H -1.213 -2.634 -0.742

Bond lengths, start to saddle to product (Å; atoms in order): C6–O7 1.47, 1.97, 2.82